Easiest reactions found, calculated (gas phase, no zero-point energy; reactants and products apart; closed-shell steps only)

From C=C(N)OCF
  CC(=N)OCF   ΔE = -11 ± 1 kcal/mol, barrier 59 ± 1 kcal/mol  ([1,3] hydrogen shift)
  F.N=C1CCO1   ΔE = 6 ± 1 kcal/mol, barrier 59 ± 1 kcal/mol  (loss of hydrogen fluoride)
  C=C1NCO1.F   ΔE = 25 ± 1 kcal/mol, barrier 65 ± 1 kcal/mol  (loss of hydrogen fluoride)
  C=C=N.OCF   ΔE = 27 ± 1 kcal/mol, barrier 66 ± 1 kcal/mol
  C=C=O.NCF   ΔE = 10 ± 1 kcal/mol, barrier 73 ± 1 kcal/mol  (loss of ketene)

---

From CN/C(C)=N/N
  C/N=C(\C)NN   ΔE = 2 ± 1 kcal/mol, barrier 45 ± 1 kcal/mol  ([1,3] hydrogen shift)
  CC(=N)N(C)N   ΔE = 0 ± 1 kcal/mol, barrier 73 ± 1 kcal/mol  ([1,3] shift of a group)

---

From CC(C)(Cl)C(C)(C)/C=C/O
  CC(C)(Cl)C(C)(C)CC=O   ΔE = -7 ± 1 kcal/mol, barrier 61 ± 1 kcal/mol  ([1,3] hydrogen shift)
  CC1(C)C[C@@H](O)C[C@@]1(C)Cl   ΔE = -17 ± 1 kcal/mol, barrier 105 ± 1 kcal/mol

---

From CN/C=C(\Br)C(C)(C)Cl
  CNC(Cl)C(Br)=C(C)C   ΔE = 2 ± 1 kcal/mol, barrier 23 ± 1 kcal/mol  ([1,3] shift of a group)
  CN[C]C(Br)C(C)(C)Cl   ΔE = 25 ± 1 kcal/mol, barrier 58 ± 1 kcal/mol  ([1,2] hydrogen shift)
  C/N=C/C(Br)C(C)(C)Cl   ΔE = -3 ± 1 kcal/mol, barrier 59 ± 1 kcal/mol  ([1,3] hydrogen shift)
  C=[NH+][CH-]C(Br)C(C)(C)Cl   ΔE = 26 ± 1 kcal/mol, barrier 81 ± 1 kcal/mol  ([1,4] hydrogen shift)
  CNC[C@@]1(Br)C[C@@]1(C)Cl   ΔE = 16 ± 1 kcal/mol, barrier 83 ± 2 kcal/mol

---

From COC(O)C[SiH2]C
  CO.C[SiH2]CC=O   ΔE = 13 ± 1 kcal/mol, barrier 46 ± 1 kcal/mol  (loss of methanol)
  CO.C[SiH2]C[C]O   ΔE = 62 ± 1 kcal/mol, barrier 70 ± 1 kcal/mol  (loss of methanol)
  COC=O.C[SiH2]C   ΔE = -1 ± 1 kcal/mol, barrier 79 ± 1 kcal/mol

---

From N#COCCCl.S=C1NS1
  N=C(OCCCl)SC1=NS1   ΔE = -22 ± 1 kcal/mol, barrier 14 ± 1 kcal/mol  (addition)

---

From C/N=N\C(O)Br.COC(=O)Br
  C=N/N=C\O.COC(O)(Br)Br   ΔE = 3 ± 1 kcal/mol, barrier 46 ± 1 kcal/mol

---

From COC(Cl)N=C=O
  CO/C=N/C(=O)Cl   ΔE = -1 ± 1 kcal/mol, barrier 24 ± 1 kcal/mol  ([1,3] shift of a group)
  C=O.O=C/N=C\Cl   ΔE = 30 ± 1 kcal/mol, barrier 59 ± 1 kcal/mol  (loss of formaldehyde)
  CCl.O=C=NC=O   ΔE = -1 ± 1 kcal/mol, barrier 68 ± 1 kcal/mol  (loss of chloromethane)
  CN=C=O.O=CCl   ΔE = 2 ± 1 kcal/mol, barrier 78 ± 1 kcal/mol
  OC1=NC(Cl)OC1   ΔE = -4 ± 1 kcal/mol, barrier 82 ± 1 kcal/mol

---

From C=CC#CPC.CC(F)(F)C#N
  CPC1=C=CCN=C1C(C)(F)F   ΔE = 0 ± 1 kcal/mol, barrier 33 ± 1 kcal/mol  ([4+2] cycloaddition)
  CPC=C=CCCC(F)(F)C#N   ΔE = -18 ± 1 kcal/mol, barrier 70 ± 1 kcal/mol  (addition)
  CPC#CCCCC(F)(F)C#N   ΔE = -21 ± 1 kcal/mol, barrier 87 ± 1 kcal/mol  (addition)

---

From C[C@@H]1O[C@H]2CC(=O)[C@@H]12
  C=COC(C)C=C=O   ΔE = -2 ± 1 kcal/mol, barrier 26 ± 1 kcal/mol
  CC=O.O=C1C=CC1   ΔE = 8 ± 1 kcal/mol, barrier 50 ± 1 kcal/mol  (retro-[2+2] cycloaddition)
  C[C@H](O)[C@H]1C=CC1=O   ΔE = -8 ± 1 kcal/mol, barrier 53 ± 1 kcal/mol
  CC1=CC(CC=O)O1   ΔE = 2 ± 1 kcal/mol, barrier 67 ± 1 kcal/mol

---

From C[C@@]12CC[C@@H](CCO1)C2
  CC1=CCC(CCO)C1   ΔE = 7 ± 1 kcal/mol, barrier 63 ± 1 kcal/mol
  C=C1CCC(CCO)C1   ΔE = 11 ± 1 kcal/mol, barrier 63 ± 1 kcal/mol
  CC1=CC(CCO)CC1   ΔE = 7 ± 1 kcal/mol, barrier 71 ± 1 kcal/mol
  C=C[C@@H]1CC[C@](C)(O)C1   ΔE = 6 ± 1 kcal/mol, barrier 82 ± 1 kcal/mol
  CC1(C)CCC=CCO1   ΔE = 13 ± 1 kcal/mol, barrier 90 ± 2 kcal/mol
  C=C1CC(CC)CCO1   ΔE = 10 ± 1 kcal/mol, barrier 103 ± 1 kcal/mol
  C=C1CCC(C)CCO1   ΔE = 12 ± 1 kcal/mol, barrier 108 ± 1 kcal/mol

---

From N#C[C@@](S)(Cl)[C@@H]1CO1
  Cl.N#CC(=S)C1CO1   ΔE = 9 ± 1 kcal/mol, barrier 45 ± 1 kcal/mol  (loss of hydrogen chloride)
  S=C(Cl)C1CO1.[C-]#[NH+]   ΔE = 33 ± 1 kcal/mol, barrier 73 ± 1 kcal/mol
  C1CO1.N#CC(=S)Cl   ΔE = 22 ± 1 kcal/mol, barrier 79 ± 1 kcal/mol